Computed barriers and reaction energies (gas phase, electronic energies; products apart; closed-shell steps only; from a machine-learned potential, ±0.5 kcal/mol)

reactant: C1C[C:3]([C:2]#[N:1])([OH:4])C1
product: C1C[C:3](=[O:4])C1.[NH+:1]#[C-:2]
bonds: broken C2–C3, O4–H5; formed N1–H5
reaction energy: 28.9 kcal/mol
barrier: 61.0 kcal/mol

reactant: N#C[C:1]1([OH:2])CC[CH2:3]1
product: N#C[C:1](CC[CH3:3])=[O:2]
bonds: broken C1–C3, O2–H4; formed C3–H4
reaction energy: -11.7 kcal/mol
barrier: 80.0 kcal/mol